Lowest calculated barriers found (electronic energies, gas phase; products apart; closed-shell steps only; machine-learned potential, ±0.6 kcal/mol)

Reactions of C#C[C@H](C)[C@@H](C)CS
* C=C1SC[C@H](C)[C@H]1C, ΔE -35.3 kcal/mol, Ea = 59.5 kcal/mol
* C=C=CC.C=CCS, ΔE +24.2 kcal/mol, Ea = 62.3 kcal/mol
* C#CC(C)C(=C)C.S, ΔE +19.5 kcal/mol, Ea = 71.1 kcal/mol

* * *

Reactions of CO[C@H](C)N[C@H](C)F
* C/C=N\C(C)OC.F, ΔE +17.0 kcal/mol, Ea = 44.4 kcal/mol
* C/C=N/C(C)F.CO, ΔE +15.1 kcal/mol, Ea = 60.6 kcal/mol

* * *

Reactions of CC1OCCC=C1CS
* C=C/C(=C/C)CS.C=O, ΔE +31.1 kcal/mol, Ea = 52.6 kcal/mol
* C=C1C=CCOC1C.S, ΔE +17.7 kcal/mol, Ea = 68.1 kcal/mol
* C=C/C(=C\CCO)CS, ΔE +14.1 kcal/mol, Ea = 70.7 kcal/mol
* C/C=C(\CS)CCC=O, ΔE +3.0 kcal/mol, Ea = 72.5 kcal/mol
* C=C/C=C(/CS)C(C)O, ΔE +10.5 kcal/mol, Ea = 74.4 kcal/mol
* C.SCC1=COCC=C1, ΔE +18.0 kcal/mol, Ea = 82.3 kcal/mol